Calculated reactions and barriers (electronic energies, gas phase; products apart; closed-shell steps only)

CC(=O)O/C=C/[N:1](C)C[SiH3:2]>>CC(=O)O/C=C/[NH+:1](C)C[SiH2-:2]
broken Si2–H3; formed N1–H3
ΔE = 51.3 ± 0.7 kcal/mol, barrier 56.9 ± 0.7 kcal/mol

CN(C[SiH3])/[CH:1]=C/[O:2][C:3](C)=O>>CN(C[SiH3])[CH:1](C=[O:2])[C:3](C)=O
broken O2–C3; formed C1–C3
ΔE = 5.7 ± 0.7 kcal/mol, barrier 64.0 ± 2.1 kcal/mol

CN(C[SiH3])/[CH:2]=[CH:1]/OC([CH3:3])=[O:4]>>CN(C[SiH3])[CH:2]1[CH2:1]OC(=[CH2:3])[O:4]1
broken C3–H5; formed C1–H5, C2–O4
ΔE = 12.0 ± 0.7 kcal/mol, barrier 67.5 ± 0.7 kcal/mol

CCC1(O[N:1]([OH:2])[F:3])CCSO1>>CCC1(O[N:1]=[O:2])CCSO1.[FH:3]
broken N1–F3, O2–H4; formed F3–H4
ΔE = -38.4 ± 0.8 kcal/mol, barrier 16.1 ± 0.8 kcal/mol

CCC1([O:1][N:2](F)[OH:3])CCSO1>>CCC1([OH:1])CCSO1.F[N:2]=[O:3]
broken O1–N2, O3–H4; formed O1–H4
ΔE = -33.0 ± 0.8 kcal/mol, barrier 34.4 ± 0.8 kcal/mol

CCC1(ON(O)F)C[CH2:1][S:2][O:3]1>>CCC(C[CH:1]=[S:2])(ON(O)F)[OH:3]
broken C1–H4, S2–O3; formed O3–H4
ΔE = -2.1 ± 0.8 kcal/mol, barrier 76.1 ± 0.8 kcal/mol

NC1=C(Cl)[C:2](Cl)=C(/N=C\[NH2:1])C1>>NC1=C(Cl)[CH:2](Cl)/C(=N\C=[NH:1])C1
broken N1–H3; formed C2–H3
ΔE = 2.7 ± 0.8 kcal/mol, barrier 35.9 ± 0.8 kcal/mol

N/C=N\[C:1]1=C(Cl)C(Cl)=C([NH2:2])C1>>N/C=N\[CH:1]1CC(=[NH:2])C(Cl)=C1Cl
broken N2–H3; formed C1–H3
ΔE = 3.0 ± 0.8 kcal/mol, barrier 84.6 ± 0.9 kcal/mol

N/[CH:1]=N\C1=C(Cl)C(Cl)=[C:2](N)C1>>N[C@H:1]1N=C2C[C@@:2]1(N)C(Cl)=C2Cl
formed C1–C2
ΔE = 96.8 ± 2.1 kcal/mol, barrier 101.3 ± 0.8 kcal/mol

CC[C:2](/C(=N/C)[BH:1]C)=[CH:3]\C>>CC[C@H:2]1/C(=N/C)[B:1](C)[C@@H:3]1C
broken B1–H4; formed B1–C3, C2–H4
ΔE = -0.1 ± 0.7 kcal/mol, barrier 40.3 ± 0.7 kcal/mol